Calculated barriers (gas phase, electronic energies; from a machine-learned potential, ±3 kJ/mol)

CCCC(=[C:1]=O)[N:2](C)[S:3][CH3:4]>>CCC/C([CH:1]=O)=[N:2]/C.[S:3]=[CH2:4]
broken N2-S3, C4-H5; formed C1-H5
barrier 158 kJ/mol

CCCC(=[C:1]=O)[N:2](C)[S:3][CH3:4]>>CCC/C([CH:1]=O)=[N:2]\C.[S:3]=[CH2:4]
broken N2-S3, C4-H5; formed C1-H5
barrier 221 kJ/mol

CCC[C:1](=C=[O:2])[N:3](SC)[CH3:4]>>CCC[C:1]#C[OH:2].CS[N:3]=[CH2:4]
broken C1-N3, C4-H5; formed O2-H5
barrier 286 kJ/mol


FC1=[P:3]([C:2](F)(Br)N=[O:1])=[CH:4]1>>FC1=[P:3][CH:4]1[O:1]/N=[C:2](/F)Br
broken C2-P3; formed O1-C4
barrier 68 kJ/mol

FC1=[P:3]([C:2](F)(Br)N=[O:1])=[CH:4]1>>FC1=[P:3][CH:4]1[O:1]/N=[C:2](\F)Br
broken C2-P3; formed O1-C4
barrier 71 kJ/mol

F[C:2](Br)(N=[O:1])[P:3]1=C[C:4]=1F>>F/[C:2](Br)=N/[O:1][C:4]1(F)C=[P:3]1
broken C2-P3; formed O1-C4
barrier 74 kJ/mol

O=[N:1][C:2](F)(Br)[P:3]1=CC=1F>>[O-]/[N+:1](=[C:2](\F)Br)[P:3]1C=C1F
broken C2-P3; formed N1-P3
barrier 79 kJ/mol


CC1=NC[NH:1][CH:2]([OH:3])C1=S>>C/C(=N/C[NH2:1])C(=S)[CH:2]=[O:3]
broken N1-C2, O3-H4; formed N1-H4
barrier 189 kJ/mol

CC1=[N:1]CN[CH:2]([OH:3])[C:4]1=S>>CC([NH:1]CN[CH:2]=[O:3])=[C:4]=S
broken C2-C4, O3-H5; formed N1-H5
barrier 209 kJ/mol

CC1=NC[NH:1][CH:2]([OH:3])C1=S>>CC1=NC[N:1]=[CH:2]C1=S.[OH2:3]
broken N1-H4, C2-O3; formed O3-H4
barrier 218 kJ/mol

CC1=NC[NH:1]C([OH:2])[C:3]1=[S:4]>>CC1=NC[N:1]2[C@@H]([OH:2])[C@:3]12[SH:4]
broken N1-H5, O2-H6; formed N1-C3, O2-H5, S4-H6
barrier 250 kJ/mol

CC1=N[CH2:1][NH:2][CH:3](O)C1=[S:4]>>CC(=N/[CH:1]=[NH:2])/C(=[CH:3]/O)[SH:4]
broken C1-H5, N2-C3; formed S4-H5
barrier 255 kJ/mol